Computed reactant, transition state and product (electronic energies, gas phase; from a machine-learned potential, ±0.6 kcal/mol)

O=C(F)C1CCC1=O → O=C1CCC=C(F)O1 ([1,3] shift of a group)

Start (Å)
O 0.49 -0.06 2.30
C 0.45 0.82 1.51
F 1.07 1.98 1.74
C -0.20 0.82 0.16
C -1.04 -0.44 -0.13
C 0.12 -1.07 -0.95
C 0.80 0.29 -0.91
O 1.68 0.82 -1.52
H -0.61 1.80 -0.06
H -1.90 -0.21 -0.74
H -1.34 -1.00 0.75
H -0.09 -1.47 -1.94
H 0.69 -1.79 -0.37

Saddle point (Å), 38.3 kcal/mol above the start
O 1.18 0.00 1.43
C 0.47 1.00 1.15
F 0.84 2.18 1.67
C -0.57 1.01 0.24
C -1.12 -0.34 -0.15
C 0.09 -1.09 -0.71
C 1.18 -0.07 -0.61
O 2.17 0.31 -1.03
H -1.09 1.93 0.03
H -1.88 -0.23 -0.93
H -1.57 -0.88 0.68
H 0.00 -1.34 -1.77
H 0.41 -1.97 -0.15

Product (Å), -4.1 kcal/mol from the start
O 1.51 0.66 0.57
C 0.38 1.40 0.68
F 0.70 2.61 1.09
C -0.86 1.00 0.46
C -1.08 -0.41 -0.02
C 0.16 -0.86 -0.80
C 1.44 -0.57 -0.07
O 2.40 -1.27 -0.04
H -1.68 1.68 0.62
H -1.95 -0.46 -0.67
H -1.27 -1.08 0.82
H 0.21 -0.30 -1.74
H 0.15 -1.92 -1.03

Changing bonds at start, saddle and product (Å; atoms numbered as listed): C4–C7 1.56, 2.23, 2.84; O1–C7 3.25, 2.04, 1.38